Computed reactions, easiest found (gas phase, electronic energies; products apart; machine-learned potential)

reactant: CC#C/C(C)=C(/C)OF
product: CC(=O)C(C)=C=C(C)F
barrier: 0.31 ± 0.09 eV
reaction energy: -3.77 ± 0.03 eV

reactant: O=C1CC(Cl)N(C(=O)F)O1
product: Cl.O=C(F)n1ccc(=O)o1
barrier: 1.91 ± 0.03 eV
reaction energy: +0.37 ± 0.03 eV

reactant: O=C1CC(Cl)N(C(=O)F)O1
product: O=C(F)Cl.O=C1CC=NO1
barrier: 1.96 ± 0.03 eV
reaction energy: +0.61 ± 0.03 eV

reactant: O=C1CC(Cl)N(C(=O)F)O1
product: C=CCl.O=c1onc(F)o1
barrier: 3.08 ± 0.03 eV
reaction energy: +1.54 ± 0.03 eV

reactant: O=C1CC(Cl)N(C(=O)F)O1
product: O=C=CC(Cl)N(O)C(=O)F
barrier: 3.23 ± 0.03 eV
reaction energy: +1.18 ± 0.03 eV

reactant: O=C1CC(Cl)N(C(=O)F)O1
product: O=C(F)N1OC(O)=CC1Cl
barrier: 3.79 ± 0.03 eV
reaction energy: +0.90 ± 0.03 eV

reactant: CC1=C2COC2(F)C1
product: C=C(C)C1=C(F)OC1
barrier: 1.27 ± 0.02 eV
reaction energy: -1.35 ± 0.02 eV

reactant: CC1=C2COC2(F)C1
product: C=C=C(C)CC(=O)F
barrier: 1.31 ± 0.09 eV
reaction energy: -2.40 ± 0.03 eV

reactant: CC1=C2COC2(F)C1
product: CC1=C(CO)C(F)=C1
barrier: 2.81 ± 0.02 eV
reaction energy: +0.13 ± 0.02 eV

reactant: CC1=C2COC2(F)C1
product: C=C1CC(F)=C1CO
barrier: 2.88 ± 0.02 eV
reaction energy: -1.32 ± 0.02 eV

reactant: CC1=C2COC2(F)C1
product: C[C@@]12C[C@@]3(F)O[C@@H]1[C@@H]23
barrier: 3.59 ± 0.02 eV
reaction energy: -0.59 ± 0.02 eV